Easiest reactions found, calculated (gas phase, electronic energies; products apart; closed-shell steps only; machine-learned potential)

**CSC(C)(CS)SC**
→ CS.CS/C(C)=C/S: barrier 2.69 ± 0.02 eV   reaction energy +0.94 ± 0.02 eV  (loss of methanethiol)
→ CSCC(C)(S)SC: barrier 2.71 ± 0.03 eV   reaction energy +0.06 ± 0.02 eV
→ CS[S+](C)[C-](C)CS: barrier 2.82 ± 0.09 eV   reaction energy +1.68 ± 0.02 eV  ([1,2] shift of a group)
→ C=C(CS)SC.CS: barrier 2.89 ± 0.09 eV   reaction energy +1.01 ± 0.02 eV  (loss of methanethiol)
→ C[S+](C)C(C)([S-])CS: barrier 3.27 ± 0.03 eV   reaction energy +1.31 ± 0.02 eV  ([1,3] shift of a group)
→ C=S.CSC(C)SC: barrier 3.41 ± 0.02 eV   reaction energy +1.20 ± 0.02 eV
→ CCC(S)(SC)SC: barrier 3.82 ± 0.03 eV   reaction energy +0.06 ± 0.02 eV
**CCC(C)(N)N(C)CNC**
→ CCC(C)=N.CNCNC: barrier 2.39 ± 0.03 eV   reaction energy +0.50 ± 0.03 eV
→ C=N.CCC(C)(N)N(C)C: barrier 3.76 ± 0.03 eV   reaction energy +0.74 ± 0.03 eV
→ CNCN(C)CC(C)(C)N: barrier 4.64 ± 0.03 eV   reaction energy -0.05 ± 0.03 eV
**CCCN(C)C(C=O)OC**
→ C=O.CCCN(C)CC=O: barrier 2.52 ± 0.03 eV   reaction energy +0.58 ± 0.03 eV  (loss of formaldehyde)
→ CCC[NH+](C)C([C-]=O)OC: barrier 2.62 ± 0.03 eV   reaction energy +2.52 ± 0.04 eV  ([1,3] hydrogen shift)
→ CCCN(C)C=C=O.CO: barrier 2.81 ± 0.03 eV   reaction energy +1.02 ± 0.03 eV  (loss of methanol)
→ C=CC.CNC(C=O)OC: barrier 3.32 ± 0.03 eV   reaction energy +0.83 ± 0.03 eV  (loss of propene)
→ CCCN(C)/C(=C\O)OC: barrier 3.36 ± 0.03 eV   reaction energy +0.19 ± 0.03 eV  ([1,3] hydrogen shift)
→ CCC/N=C/C=O.COC: barrier 3.98 ± 0.03 eV   reaction energy +0.65 ± 0.03 eV